Calculated barriers for different R in [R]CC#N with hydrogen bromide (addition) (electronic energies, gas phase; relative to separate molecules; lowest routes found; from a machine-learned potential)

R = propargyl: Br.C#CCCC#N → C#CCCC(=N)Br

barrier, reaction energy (kJ/mol)
- methylsulfinyl  133 ± 2  -21 ± 2
- chloromethyl  128 ± 2  -24 ± 2
- allyl  120 ± 2  -21 ± 2
- methoxymethyl  116 ± 2  -21 ± 2
- carboxy  137 ± 2  -29 ± 2
- H  132 ± 1  -19 ± 2
- acetoxy  152 ± 2  -37 ± 2
- 2-oxopropyl  117 ± 2  -27 ± 2
- carboxymethyl  116 ± 2  -27 ± 3
- trifluoromethoxy  143 ± 3  -36 ± 3
- aminomethyl  132 ± 2  -24 ± 2
- fluoromethyl  126 ± 2  -23 ± 2
- cyclobutyl  130 ± 2  -11 ± 3
- trimethylsilyl  102 ± 2  -17 ± 3
- ethyl  119 ± 2  -20 ± 2
- hydroxy  112 ± 2  -42 ± 2
- chloro  138 ± 1  -33 ± 2
- benzyl  120 ± 3  -22 ± 3
- cyanomethyl  129 ± 2  -26 ± 2
- mercapto  117 ± 2  -31 ± 2
- methoxycarbonyl  137 ± 2  -28 ± 2
- propargyl  133 ± 2  -22 ± 2
- 4-(trifluoromethyl)phenyl  126 ± 4  -27 ± 4
- 2-furyl  137 ± 3  -25 ± 3
- methyl  122 ± 2  -21 ± 2